Computed reactions, easiest found (gas phase, electronic energies; reactants and products apart; closed-shell steps only)

Start: C=C1C=C(S)O1.NCC1=C(N)C1

| product | reaction energy (kJ/mol) | barrier (kJ/mol) | kind |
|---|---|---|---|
| C=C1OC(=S)[C@@H]1[C@@]1(CN)C[C@@H]1N | -280 ± 4 | 48 ± 4 | addition |

Start: C/C=C(\O)C(C)(C)P(C)CC

| product | reaction energy (kJ/mol) | barrier (kJ/mol) | kind |
|---|---|---|---|
| CC1C(=O)C1(C)C.CCPC | +168 ± 3 | 299 ± 3 |  |
| CCP(C)[C@@]1(C)C[C@@]1(O)CC | +40 ± 3 | 339 ± 9 |  |

Start: CC1(CC(=O)Cl)CO1

| product | reaction energy (kJ/mol) | barrier (kJ/mol) | kind |
|---|---|---|---|
| CC1(C=C=O)CO1.Cl | +120 ± 2 | 199 ± 2 | loss of hydrogen chloride |
| C/C(=C/C(=O)Cl)CO | -45 ± 2 | 221 ± 2 |  |
| CC(C=O)CC(=O)Cl | -83 ± 2 | 251 ± 9 |  |
| C=C(CO)CC(=O)Cl | -30 ± 2 | 264 ± 2 |  |
| CC1(/C=C(\O)Cl)CO1 | +60 ± 2 | 326 ± 2 | [1,3] hydrogen shift |
| O=CCC1(CCl)CO1 | +53 ± 2 | 406 ± 2 |  |

Start: C#CN(C)C=C=CC

| product | reaction energy (kJ/mol) | barrier (kJ/mol) | kind |
|---|---|---|---|
| C/C=C1\C=[C-][N+](C)=C1 | -56 ± 2 | 104 ± 2 | ring closure (ring of 5) |